Computed activation energies (gas phase, electronic energies; closed-shell steps only; machine-learned potential)

C=C1CCP/C1=N\[N:1]=C\[NH2:2] → C=C1CCP/C1=N\[NH:1]C=[NH:2] ([1,3] hydrogen shift): broken N2–H3; formed N1–H3; Ea = 48 ± 1 kcal/mol

NC/C(=C(\N)[OH:3])[O:1][NH2:2] → NCC(C(N)=[O:3])=[O:1].[NH3:2] (loss of ammonia): broken O1–N2, O3–H4; formed N2–H4; Ea = 14 ± 1 kcal/mol

C/C=C/[C:1](C=[NH:3])=[NH:2] → C/C=C/[C:1]1([NH2:2])C=[N:3]1 (rearrangement): broken N3–H4; formed C1–N3, N2–H4; Ea = 46 ± 2 kcal/mol

C/[CH:1]=C/[C:2](=N)[CH:3]=[NH:4] → C[CH2:1]C=[C:2]=N.[CH:3]#[N:4] (loss of hydrogen cyanide): broken C2–C3, N4–H5; formed C1–H5; Ea = 55 ± 1 kcal/mol

C/C=C/C(=[NH:1])[CH:2]=N → C/C=C/C([NH2:1])=[C:2]=N ([1,3] hydrogen shift): broken C2–H3; formed N1–H3; Ea = 62 ± 1 kcal/mol

N=CC(/C=C/[CH3:1])=[NH:2] → N=C/C(=C/C=[CH2:1])[NH2:2] ([1,5] hydrogen shift): broken C1–H3; formed N2–H3; Ea = 78 ± 1 kcal/mol

C/[CH:1]=[CH:2]/C(=N)C=[NH:3] → C[CH:1]1[CH2:2]C(=N)C=[N:3]1 (rearrangement): broken N3–H4; formed C1–N3, C2–H4; Ea = 87 ± 1 kcal/mol

C[SiH2][C@H](C)C[C@@:1](C#N)([CH3:2])[F:3] → C[SiH2]C(C)C[C:1](C#N)=[CH2:2].[FH:3] (loss of hydrogen fluoride): broken C1–F3, C2–H4; formed F3–H4; Ea = 63 ± 1 kcal/mol

C[C@H](C[C@:2](C)(C#N)[F:3])[SiH2:1]C → C[C@H](C[C@H:2](C)C#N)[Si@H:1](C)[F:3] (rearrangement): broken Si1–H4, C2–F3; formed Si1–F3, C2–H4; Ea = 71 ± 1 kcal/mol

C[SiH2][C@H:1](C)C[C@@](C)(F)C#[N:2] → C[SiH2][C@:1]1(C)C[C@@](C)(F)[C][NH:2]1 (rearrangement): broken C1–H3; formed C1–N2, N2–H3; Ea = 82 ± 1 kcal/mol

C[SiH2][C@@H](C[C@@](C)(F)[C:2]#[N:3])[CH3:1] → C[SiH2][C@H]1C[C@@](C)(F)[C:2](=[NH:3])[CH2:1]1 (rearrangement): broken C1–H4; formed C1–C2, N3–H4; Ea = 93 ± 1 kcal/mol